Calculated barriers (electronic energies, gas phase; relative to separate molecules; closed-shell steps only; ±3 kJ/mol)

**S=CC1=CC1.SC1=CC1Br**
→ S=CC1([C@H]2C(=S)[C@@H]2Br)CC1: Ea = 62 kJ/mol

---

**O=C1CNC(Cl)C1=O**
→ Cl.O=C1C=NCC1=O: Ea = 132 kJ/mol
→ O=C1C(Cl)=[NH+]CC1[O-]: Ea = 264 kJ/mol
→ O=CC(=O)C/N=C/Cl: Ea = 298 kJ/mol
→ C=NC(Cl)C(=O)C=O: Ea = 320 kJ/mol
→ O=C1C(O)=CNC1Cl: Ea = 343 kJ/mol
→ O=C1[C@H](Cl)N2C[C@]12O: Ea = 355 kJ/mol
→ O=C1CNC(Cl)=C1O: Ea = 358 kJ/mol
→ O=C1CN2[C@H](Cl)[C@]12O: Ea = 361 kJ/mol

---

**N=C(O)CS/N=C(/Cl)N(N)S**
→ N=C(O)CS/N=C(/Cl)N([NH3+])[S-]: Ea = 144 kJ/mol
→ NC(=O)CS/N=C(/Cl)N(N)S: Ea = 176 kJ/mol

---

**N/C([O-])=C/Cc1ccccc1**
→ N=C([O-])CCc1ccccc1: Ea = 180 kJ/mol
→ N.[O-]C#CCc1ccccc1: Ea = 312 kJ/mol
→ NC(=O)[C@H]1[CH-][C@@]12C=CC=CC2: Ea = 378 kJ/mol

---

**NC(CC(=O)O)C(=O)NCCF**
→ NC1CC(=O)OC1=O.NCCF: Ea = 180 kJ/mol
→ NC(CC(=O)O)/C(O)=N\CCF: Ea = 217 kJ/mol
→ NC1CC(O)(O)O/C1=N\CCF: Ea = 255 kJ/mol
→ C=CF.N=C(O)C(N)CC(=O)O: Ea = 297 kJ/mol
→ NCCC(=O)O.O=C=NCCF: Ea = 385 kJ/mol

---

**C[C@H](F)[C@@H]1O[C@@H](C)O1**
→ CC(F)C=O.CC=O: Ea = 172 kJ/mol
→ C=C[C@@H]1O[C@@H](C)O1.F: Ea = 268 kJ/mol

---

**CNC(=O)C(N)c1ccc(N)cc1**
→ CNC(=O)C=N.Nc1ccccc1: Ea = 365 kJ/mol
→ CN=C=O.NCc1ccc(N)cc1: Ea = 370 kJ/mol

---

**CS[C@]1(F)NS[C@@H](C)S1**
→ CSC1=NSC(C)S1.F: Ea = 133 kJ/mol
→ CC1SN=C(F)S1.CS: Ea = 241 kJ/mol

---

**CC#CC(N)C(=O)NC**
→ CC#CC(N)/C(O)=N\C: Ea = 207 kJ/mol
→ CC=C=CN.CN=C=O: Ea = 243 kJ/mol
→ CC#C[C@H]1N[C@@]1(O)NC: Ea = 247 kJ/mol
→ CC#C/C(N)=C(/O)NC: Ea = 283 kJ/mol
→ CC1C=C(N)C(=O)N1C: Ea = 377 kJ/mol